Computed reactions, easiest found (gas phase, electronic energies; reactants and products apart; closed-shell steps only; from a machine-learned potential)

Start: C=CC(O)C(F)(F)F
* C[C@H]1O[C@@H]1C(F)(F)F, Ea = 71 ± 1 kcal/mol; ΔE = 9 ± 1 kcal/mol
* C[C@H]1O[C@H]1C(F)(F)F, Ea = 72 ± 1 kcal/mol; ΔE = 11 ± 1 kcal/mol
* OC/C=C/C(F)(F)F, Ea = 73 ± 1 kcal/mol; ΔE = 1 ± 1 kcal/mol  ([1,3] shift of a group)
* OC1(C(F)(F)F)CC1, Ea = 76 ± 1 kcal/mol; ΔE = 4 ± 1 kcal/mol
* C/C=C(/O)C(F)(F)F, Ea = 80 ± 1 kcal/mol; ΔE = -1 ± 1 kcal/mol  ([1,3] hydrogen shift)
* C=CC(O)=C(F)F.F, Ea = 80 ± 1 kcal/mol; ΔE = 27 ± 1 kcal/mol  (loss of hydrogen fluoride)
* C=C=CC(F)(F)F.O, Ea = 86 ± 1 kcal/mol; ΔE = 24 ± 1 kcal/mol  (loss of water)
* C=CC(F)C(O)(F)F, Ea = 88 ± 1 kcal/mol; ΔE = 0 ± 1 kcal/mol
Start: CC(=O)O/C=C/C(O)[N+](=O)[O-]
* CC(=O)O/C=C/C=O.O=NO, Ea = 22 ± 1 kcal/mol; ΔE = 6 ± 1 kcal/mol
* CC(=O)OC(/C=C/O)ON=O, Ea = 32 ± 1 kcal/mol; ΔE = -2 ± 1 kcal/mol  ([2,3] sigmatropic shift)
* CC(=O)OC(/C=C\O)ON=O, Ea = 36 ± 1 kcal/mol; ΔE = -6 ± 1 kcal/mol  ([2,3] sigmatropic shift)
* CC(=O)O/C=C/C(O)ON=O, Ea = 51 ± 1 kcal/mol; ΔE = -1 ± 1 kcal/mol  ([1,2] shift of a group)
* CC(=O)OC=C=CO.O=NO, Ea = 54 ± 1 kcal/mol; ΔE = 34 ± 1 kcal/mol
* CC(=O)O.O=NOC=C=CO, Ea = 77 ± 1 kcal/mol; ΔE = 32 ± 1 kcal/mol  (loss of acetic acid)
Start: Nc1on(CF)c(=O)c1F
* NC(=O)/C(F)=C1/ON1CF, Ea = 38 ± 1 kcal/mol; ΔE = 31 ± 1 kcal/mol  ([1,5] shift of a group)
* NC(=O)C1(F)C(=O)N1CF, Ea = 44 ± 2 kcal/mol; ΔE = -16 ± 1 kcal/mol  ([1,3] shift of a group)
* NC1O/[N+](=C/F)C([O-])=C1F, Ea = 81 ± 1 kcal/mol; ΔE = 49 ± 1 kcal/mol  ([1,4] hydrogen shift)
Start: [BH3-]O[P+](O)(O)OC(=O)CCCl
* BO[PH](O)(O)OC(=O)CCCl, Ea = 24 ± 1 kcal/mol; ΔE = 12 ± 1 kcal/mol  ([1,3] hydrogen shift)
Start: C/N=C\C(=N)C#CF
* C=N/C=C(\N)C#CF, Ea = 30 ± 1 kcal/mol; ΔE = -8 ± 1 kcal/mol  ([1,5] hydrogen shift)
Start: COCC/C(C)=C\O
* COCCC(C)C=O, Ea = 71 ± 1 kcal/mol; ΔE = -4 ± 1 kcal/mol  ([1,3] hydrogen shift)
* C=C(C)C=O.COC, Ea = 73 ± 1 kcal/mol; ΔE = 17 ± 1 kcal/mol
* C=C/C(C)=C\O.CO, Ea = 73 ± 1 kcal/mol; ΔE = 16 ± 1 kcal/mol  (loss of methanol)
* C=O.CC/C(C)=C\O, Ea = 97 ± 2 kcal/mol; ΔE = 13 ± 1 kcal/mol  (loss of formaldehyde)
* C/C=C(/O)CCOC, Ea = 135 ± 1 kcal/mol; ΔE = 0 ± 1 kcal/mol
Start: CN(O)CN=N.N=C1OCC1Br
* CN(O)/C=N/N[C@]1(N)OC[C@H]1Br, Ea = 34 ± 1 kcal/mol; ΔE = -25 ± 1 kcal/mol  (addition)
* CN(O)C/N=N/[C@]1(N)OC[C@H]1Br, Ea = 39 ± 1 kcal/mol; ΔE = -17 ± 1 kcal/mol  (addition)
* CN(O)C/N=N/CC(Br)C(=N)O, Ea = 51 ± 1 kcal/mol; ΔE = -36 ± 1 kcal/mol
Start: CC(C)(C)C(O)/C=C/CC#N
* CC(C)(C)C=C=CCC#N.O, Ea = 77 ± 1 kcal/mol; ΔE = 24 ± 1 kcal/mol  (loss of water)
* C#CC(O)C(C)(C)C.C=C=N, Ea = 85 ± 1 kcal/mol; ΔE = 63 ± 1 kcal/mol
* CC1(C)C[C@H](CC#N)C[C@@H]1O, Ea = 107 ± 1 kcal/mol; ΔE = -17 ± 1 kcal/mol
Start: OC/C=C\c1ccc(C(F)(F)F)cc1
* C=Cc1ccc(C(F)(F)F)cc1.C=O, Ea = 74 ± 2 kcal/mol; ΔE = 18 ± 1 kcal/mol  (loss of formaldehyde)
Start: C=CC(O)C(C)C
* C/C=C\O.C=CC, Ea = 60 ± 1 kcal/mol; ΔE = 22 ± 1 kcal/mol  (loss of propene)
* C=CC=C(C)C.O, Ea = 74 ± 1 kcal/mol; ΔE = 7 ± 1 kcal/mol  (loss of water)
* C=C=CC(C)C.O, Ea = 80 ± 1 kcal/mol; ΔE = 24 ± 1 kcal/mol  (loss of water)
* C=C.CC(C)C=O, Ea = 88 ± 1 kcal/mol; ΔE = 16 ± 1 kcal/mol  (loss of ethylene)
* C=CC=O.CCC, Ea = 89 ± 1 kcal/mol; ΔE = 13 ± 1 kcal/mol
* C[C@H]1CCC[C@@H]1O, Ea = 102 ± 1 kcal/mol; ΔE = -15 ± 1 kcal/mol
Start: C[C@H]1CC[C@@H](Cl)CN1
* CC1CC=CCN1.Cl, Ea = 60 ± 1 kcal/mol; ΔE = 21 ± 1 kcal/mol  (loss of hydrogen chloride)
* CC1CC[C-](Cl)C[NH2+]1, Ea = 73 ± 1 kcal/mol; ΔE = 67 ± 1 kcal/mol  (hydrogen shift)
* C=CCCC(Cl)CN, Ea = 75 ± 1 kcal/mol; ΔE = 18 ± 1 kcal/mol
* C1C[C@@H]2C[C@H]1CN2.Cl, Ea = 78 ± 1 kcal/mol; ΔE = 15 ± 1 kcal/mol  (loss of hydrogen chloride)
* C/C=C\CC(Cl)CN, Ea = 78 ± 1 kcal/mol; ΔE = 17 ± 1 kcal/mol
* C.ClC1CCC=NC1, Ea = 88 ± 2 kcal/mol; ΔE = 17 ± 1 kcal/mol  (loss of methane)
* C/C=N/CC(Cl)CC, Ea = 111 ± 1 kcal/mol; ΔE = 13 ± 1 kcal/mol
* C=NC(C)CCCCl, Ea = 114 ± 1 kcal/mol; ΔE = 20 ± 1 kcal/mol
Start: O=C1CNN2C=C2O1
* O=C1CNC2(C=N2)O1, Ea = 24 ± 1 kcal/mol; ΔE = -64 ± 1 kcal/mol  ([1,3] shift of a group)
* N=CC(=O)OC1=NC1, Ea = 39 ± 1 kcal/mol; ΔE = -45 ± 1 kcal/mol
* N=CC(=O)OC1C=N1, Ea = 41 ± 2 kcal/mol; ΔE = -50 ± 1 kcal/mol
* N=CC(=O)OC1=CN1, Ea = 45 ± 1 kcal/mol; ΔE = -11 ± 1 kcal/mol
* O=C1C[N-][N+]2=C(C2)O1, Ea = 47 ± 1 kcal/mol; ΔE = -4 ± 1 kcal/mol  (hydrogen shift)
* O=C=CNNC=C=O, Ea = 53 ± 1 kcal/mol; ΔE = -24 ± 1 kcal/mol